Isomers, calculated energies in eV (electronic energies, gas phase; best shapes found; ±0.02 eV)

isomer,energy
CC1(C)OCC=NS1,0.00
C=C(C)S/N=C\CO,0.60
CC1(C)OC[C]NS1,1.53

isomer,energy
C/C=C(/CO)C(C)=O,0.00
CC1=C(CO)CCO1,0.01
CC(=O)C1(CO)CC1,0.08
C=C=C(CO)CCO,1.22
CC1=C(CO)[CH-]C[OH+]1,3.44

isomer,energy
CC1=NCCSC1=O,0.00
C/C(C=O)=N/CC=S,1.40
CC(=C=O)N1CCS1,2.25

isomer,energy
C#CCC(C=O)OCF,0.00
C=C=CO/C=C/OCF,0.90
FCOCC1C=C=CO1,1.63